Isomers by computed energy, kJ/mol (gas phase, no zero-point energy; best shapes found)

O=C1/N=C\CCCCO1 < O=CCCCC1N=C1O < O=C1N=C1CCCCO < O=CC1=NOCCCC1 < O=C1C2CCCCON12 < [O-]C1=N/[OH+]CCC/C=C\1
0, 171 ± 3, 173 ± 3, 180 ± 3, 289 ± 3, 355 ± 3

---

C[C@H]1S[C@](C)(N)C1(C)C < CC(=N)C(C)(C)C(C)S < C=C(S)C(C)(C)C(C)N
0, 10 ± 3, 44 ± 3

---

N=CN(CN)CCO < NCN1CNC(O)C1 < NCN(CN)CC=O < NCN(/C=C/O)CN
0, 12 ± 2, 42 ± 2, 81 ± 2

---

CC1=NCC1(Cl)C=N < C=C1NCC1(Cl)C=N < C=[NH+]C(=C)/C(Cl)=C/[NH-]
0, 29 ± 2, 183 ± 9